Computed reactions, easiest found (gas phase, no zero-point energy; reactants and products apart)

reactant: C=C=C(C)CNCC
product: C=NCC.CC#CC
barrier: 199 ± 2 kJ/mol
reaction energy: +70 ± 2 kJ/mol

reactant: C=C=C(C)CNCC
product: C=C.C=C=C(C)CN
barrier: 306 ± 2 kJ/mol
reaction energy: +87 ± 2 kJ/mol

reactant: C=C=C(C)CNCC
product: C.C=C=C(C)CN=C
barrier: 361 ± 9 kJ/mol
reaction energy: +70 ± 2 kJ/mol

reactant: CN1OC(=O)N1Cl.O=C=CC1=NN1
product: CN(O)N(Cl)C(=O)N1N=C1C=C=O
barrier: 114 ± 4 kJ/mol
reaction energy: -85 ± 4 kJ/mol

reactant: CN1OC(=O)N1Cl.O=C=CC1=NN1
product: CN1OC(O)(N2N=C2C=C=O)N1Cl
barrier: 149 ± 4 kJ/mol
reaction energy: -13 ± 4 kJ/mol